Easiest reactions found, calculated (electronic energies, gas phase; products apart)

# C=C(Cl)NO

| product | barrier (kcal/mol) | reaction energy (kcal/mol) |
|---|---|---|
| C/C(Cl)=[NH+]\[O-] | 32.0 ± 0.4 | -2.5 ± 0.3 |
| N=C(Cl)CO | 48.0 ± 2.0 | -43.0 ± 0.3 |
| C=C=NO.Cl | 48.5 ± 0.3 | +20.6 ± 0.3 |
| C/C(Cl)=N/O | 54.3 ± 0.3 | -16.6 ± 0.3 |
| C=C(O)NCl | 69.6 ± 0.4 | -12.9 ± 0.3 |